Isomers by computed energy, kcal/mol (gas phase, no zero-point energy; best shapes found; from a machine-learned potential, ±0.6 kcal/mol)

N#CCC1(Cl)CCPC1=O  0.0
C=N/C=C(/Cl)CCP=C=O  33.3
O=C1PCC[C@]1(Cl)[C@H]1C=N1  42.6
O=C1P2CCC1(Cl)C1[CH-][NH+]12  70.7

---

C=NC(=C)/N=C(/C)Cl  0.0
C/C(Cl)=N/C12CN1C2  26.2
CC1(Cl)CN2CC2=N1  30.5
C=C(Cl)NC12CN1C2  36.7

---

C/C(F)=C(\S)CBr  0.0
CC(F)C(=S)CBr  1.4
C=C(S)C(C)(F)Br  1.9

---

CC1(N)COCC1=O  0.0
C=C(O)C(C)(N)C=O  4.2
CC1(N)COC=C1O  10.7
C[C@]1(N)C[C@]1(O)C=O  13.5
C[C@]12COC[C@@]1(O)N2  22.0
CO/C=C(/O)C(C)=N  24.0
CC(N)COC=C=O  33.2
[CH2-]C1([NH3+])COC=C1O  77.3